Ring opening, calculated (gas phase, electronic energies; machine-learned potential)

barrier, reaction energy in kcal/mol
CBC1=CCN1 | C=CC(=N)BC | 29.4 ± 0.4 | -12.1 ± 0.4
FC1=NCC[Si]12CS2 | C=[S+][Si-]1CCN=C1F | 54.7 ± 2.1 | 44.7 ± 0.6
S=C1[SiH2]SC1=S | S=C(C#[S+])[SiH2][S-] | 34.5 ± 2.1 | 34.0 ± 2.1
C#CC1(C(=O)F)CNO1 | C#C/C(C[NH+]=O)=C(\[O-])F | 32.9 ± 2.1 | 7.4 ± 2.1
CC1=C2NCC(O)N1O2 | CC1=NC(O)CNC1=O | 5.1 ± 0.6 | -129.1 ± 0.7
C#CC1(C(=O)F)CNO1 | C#C/C(C[NH+]=O)=C(/[O-])F | 28.1 ± 2.1 | 5.7 ± 0.6
C=C(O)C1=C(C)OC1 | C=C(O)C(=C)C(C)=O | 28.2 ± 0.3 | -23.4 ± 0.3
N#CC1=CNSN1CO | N#CC(/C=[NH+]/[S-])=N\CO | 42.7 ± 2.1 | 2.0 ± 0.6
N#CN([SiH3])C1=CN1 | N#CN([SiH3])[C]C=N | 20.3 ± 0.5 | -10.9 ± 0.5
CC1(N)CN1CBr | [CH2-]/[N+](CBr)=C(/C)N | 49.0 ± 0.5 | 25.9 ± 0.6
C=C(C=S)C1=NC(N)(Cl)C1 | C=C(C=S)C(=C)/N=C(\N)Cl | 37.6 ± 0.7 | -6.9 ± 0.7
C#CC1=NC(C)C1 | C#CC(=C)/N=C/C | 33.3 ± 0.5 | -6.4 ± 0.5
CN1NC(=O)C(C#N)=CS1 | C/N=[NH+]/C(=O)/C(C#N)=C\[S-] | 37.8 ± 0.7 | 25.5 ± 0.7